[3+2] cycloaddition: 12 computed examples (gas phase, no zero-point energy; relative to separate molecules; ±3 kJ/mol)

reaction energy in kJ/mol
C=[O+][O-].CC(=O)N[Si](C)(C)C>>CC1(N[Si](C)(C)C)OCOO1  -160
CC(=O)Nc1ccccc1.O=[O+][O-]>>CC(=O)NC1=C[C@H]2OOO[C@H]2C=C1  -95
C=C[C-]1[S+]2OC12C.N=C=C(Br)N=O>>C[C@]12O[S+]1[C-]2[C@@H]1CC(=N)[C-](Br)[N+]1=O  -231
C#[N+][O-].CC(=O)NCO>>CC1(NCO)OC=NO1  -97
C=[N+](C)[O-].CC(N)=O>>CN1COC(C)(N)O1  -22
C#[N+][O-].CC(=O)NCc1ccccc1>>CC1(NCc2ccccc2)OC=NO1  -95
C=CNC(C)=O.O=[O+][O-]>>C=CNC1(C)OOOO1  84
C=[N+]=[N-].COCC(N)=O>>COCC1(N)N=NCO1  -28
CC(C)(C)CC(N)=O.CN=[N+]=[N-]>>CN1N=NOC1(N)CC(C)(C)C  70
CC(N)=O.[N-]=[N+]=N>>CC1(N)NN=NO1  71
CC(N)=O.[N-]=[N+]=N>>CC1(N)N=NNO1  133
C=CCNC(C)=O.[N-]=[N+]=N>>C=CCNC1(C)N=NNO1  143